Isomers, calculated energies in kcal/mol (gas phase, no zero-point energy; best shapes found; from a machine-learned potential, ±0.6 kcal/mol)

C[Si](C)(C)O/C=C\C=C/O < C[Si](C)(C)C(=O)C/C=C\O < C[Si](C)(C)C(O)/C=C\C=O < C[Si](C)(C)/C(O)=C\C=C/O
0.0, 23.4, 27.7, 30.1

NCC(=O)/C=C/C(O)CO < NC/C(O)=C/C=C(/O)CO < NCC(=O)C[C@@H]1O[C@@H]1CO < NC/C(O)=C/[C@@H]1O[C@@H]1CO
0.0, 2.5, 13.6, 18.5

O=C(/C=C/C(O)F)CCl < O/C(F)=C/C=C(\O)CCl < O=C(CCl)C[C@@H]1O[C@H]1F < O[C@@H](F)[C@H]1C=C(CCl)O1
0.0, 4.4, 14.8, 23.8

FC1=NCCCC1 < C[C@@H]1C=N[C@@H](F)C1 < C=CCC/N=C\F < C=CCC(F)N=C < F/C=N\CC1CC1
0.0, 6.9, 25.5, 28.2, 31.7